Computed activation energies (electronic energies, gas phase; closed-shell steps only; ±0.8 kcal/mol)

reactant: CC([CH2:1]C(=O)O/N=C/C1CO1)=[O:2]
product: C/C(=[CH:1]/C(=O)O/N=C/C1CO1)[OH:2]
bonds: broken C1–H3; formed O2–H3
barrier: 61.7 kcal/mol

reactant: CC(=O)CC(=O)O/N=[CH:1]/[CH:2]1C[O:3]1
product: CC(=O)CC(=O)ON=[C:1]=[CH:2]C[OH:3]
bonds: broken C1–H4, C2–O3; formed O3–H4
barrier: 70.1 kcal/mol

* * *

reactant: O=[C:2]([CH2:1]S)[O:3]/N=[CH:4]/c1ccncc1
product: O=[C:2]=[CH:1]S.c1cc([CH2:4]N=[O:3])ccn1
bonds: broken C1–H5, C2–O3; formed C4–H5
barrier: 78.3 kcal/mol

* * *

reactant: C=C/[CH:4]=[N:3]/[O:2]C(C[Si](C)(C)C)=[O:1]
product: C=C[C:4]#[N:3].C[Si](C)(C)CC([OH:1])=[O:2]
bonds: broken O2–N3, C4–H5; formed O1–H5
barrier: 37.8 kcal/mol

* * *

reactant: C(=[N:3]/O[C:1](CC1CO1)=[O:2])/[NH2:4]
product: C([N:3]1O[C@:1]1(C[C@@H]1CO1)[OH:2])=[NH:4]
bonds: broken N4–H5; formed C1–N3, O2–H5
barrier: 42.9 kcal/mol

reactant: O=[C:1](CC1CO1)[O:2]/N=C\[NH2:3]
product: O=[C:1](CC1CO1)[NH:3]/C=N\[OH:2]
bonds: broken C1–O2, N3–H4; formed C1–N3, O2–H4
barrier: 51.0 kcal/mol

reactant: O=[C:1](CC1CO1)[O:2]/N=C\[NH2:3]
product: C(N=[O:2])=[NH:3].O=[CH:1]CC1CO1
bonds: broken C1–O2, N3–H4; formed C1–H4
barrier: 84.6 kcal/mol

reactant: N/[CH:4]=N\[O:3][C:2](=O)[CH2:1]C1CO1
product: N[CH2:4]N=[O:3].O=[C:2]=[CH:1]C1CO1
bonds: broken C1–H5, C2–O3; formed C4–H5
barrier: 88.8 kcal/mol

* * *

reactant: CS(/C=N\[O:2][C:1](C)=O)=[O:3]
product: C[S+](/C=N\[O-:2])[O:3][C:1](C)=O
bonds: broken C1–O2; formed C1–O3
barrier: 35.8 kcal/mol

reactant: CC(=O)O/N=[CH:1]\S(C)=[O:2]
product: CC(=O)O/N=[C-:1]\[S+](C)[OH:2]
bonds: broken C1–H3; formed O2–H3
barrier: 42.2 kcal/mol

reactant: CC(=O)O/N=C\S([CH3:1])=[O:2]
product: CC(=O)O/N=C\[S+]([CH2-:1])[OH:2]
bonds: broken C1–H3; formed O2–H3
barrier: 51.0 kcal/mol

reactant: CS(=O)/[CH:3]=N\[O:2][C:1](C)=O
product: CS(=O)[CH:3](N=[O:2])[C:1](C)=O
bonds: broken C1–O2; formed C1–C3
barrier: 68.2 kcal/mol

reactant: CS(=O)/C=N\OC([CH3:1])=[O:2]
product: CS(=O)/C=N\OC(=[CH2:1])[OH:2]
bonds: broken C1–H3; formed O2–H3
barrier: 78.0 kcal/mol

* * *

reactant: Nc1ccc(CC(=[O:1])[O:2]/[N:3]=[CH:4]/CO)cc1
product: Nc1ccc(CC([OH:1])=[O:2])cc1.OC[C:4]#[N:3]
bonds: broken O2–N3, C4–H5; formed O1–H5
barrier: 37.9 kcal/mol

* * *

reactant: N/C=N/OC(=O)Cc1ccc([O:1][CH3:2])cc1
product: N/C=N/OC(=O)Cc1ccc([OH+:1][CH2-:2])cc1
bonds: broken C2–H3; formed O1–H3
barrier: 92.0 kcal/mol

* * *

reactant: O=C(CC1CCC1)[O:1]/[N:2]=[CH:3]/OC(F)(F)F
product: FC(F)(F)O[C:3]#[N:2].O=C(CC1CCC1)[OH:1]
bonds: broken O1–N2, C3–H4; formed O1–H4
barrier: 70.1 kcal/mol

* * *

reactant: CP(C)CC(=[O:1])[O:2]/[N:3]=[CH:4]/C(N)=O
product: CP(C)CC([OH:1])=[O:2].NC(=O)[C:4]#[N:3]
bonds: broken O2–N3, C4–H5; formed O1–H5
barrier: 39.7 kcal/mol

reactant: CP(C)CC(=O)O/N=C/C([NH2:1])=[O:2]
product: CP(C)CC(=O)O/N=C/C(=[NH:1])[OH:2]
bonds: broken N1–H3; formed O2–H3
barrier: 49.1 kcal/mol

reactant: C[P:3]([CH2:1][C:2](=O)O/N=C/C(N)=O)[CH3:4]
product: C[P:3]=[CH2:1].NC(=O)/C=N/O[C:2](=O)[CH3:4]
bonds: broken C1–C2, P3–C4; formed C2–C4
barrier: 92.3 kcal/mol

* * *

reactant: CC(C)(C)CC(=[O:1])[O:2]/[N:3]=[CH:4]/[SiH3]
product: CC(C)(C)CC([OH:1])=[O:2].[SiH3][C:4]#[N:3]
bonds: broken O2–N3, C4–H5; formed O1–H5
barrier: 25.0 kcal/mol

reactant: CC(C)(C)CC(=[O:1])[O:2]/[N:3]=[CH:4]/[SiH3:5]
product: CC(C)(C)CC([O:1][SiH3:5])=[O:2].[N:3]#[CH:4]
bonds: broken O2–N3, C4–Si5; formed O1–Si5
barrier: 35.3 kcal/mol

reactant: CC(C)(C)CC(=O)[O:1]/[N:2]=[CH:3]/[SiH3:4]
product: CC(C)(C)CC(=O)[O:1]/[CH:3]=[N:2]\[SiH3:4]
bonds: broken O1–N2, C3–Si4; formed O1–C3, N2–Si4
barrier: 35.6 kcal/mol

reactant: CC(C)(C)CC(=O)O/[N:1]=C/[SiH3:2]
product: CC(C)(C)CC(=O)O[NH:1]C=[SiH2:2]
bonds: broken Si2–H3; formed N1–H3
barrier: 59.3 kcal/mol

* * *

reactant: O=C(O)/C=N/[O:3][C:2](=O)[CH3:1]
product: O=C(O)/C=N/[OH:3].O=[C:2]=[CH2:1]
bonds: broken C1–H4, C2–O3; formed O3–H4
barrier: 68.9 kcal/mol

reactant: CC(=O)O/N=[CH:1]/C(O)=[O:2]
product: CC(=O)ON=[C:1]=C(O)[OH:2]
bonds: broken C1–H3; formed O2–H3
barrier: 72.9 kcal/mol

reactant: CC(=O)O/N=[CH:1]/[C:2](=O)[OH:3]
product: CC(=O)ON=[CH2:1].O=[C:2]=[O:3]
bonds: broken C1–C2, O3–H4; formed C1–H4
barrier: 75.0 kcal/mol

reactant: O=C(O)/[CH:4]=N/[O:3][C:2](=O)[CH3:1]
product: O=C(O)[CH2:4]N=[O:3].O=[C:2]=[CH2:1]
bonds: broken C1–H5, C2–O3; formed C4–H5
barrier: 75.1 kcal/mol

reactant: O=C(O)/C=N/OC([CH3:1])=[O:2]
product: O=C(O)/C=N/OC(=[CH2:1])[OH:2]
bonds: broken C1–H3; formed O2–H3
barrier: 76.1 kcal/mol

* * *

reactant: CN(C)/[CH:4]=[N:3]/[O:2]C(CC(F)F)=[O:1]
product: CN(C)[C:4]#[N:3].FC(F)CC([OH:1])=[O:2]
bonds: broken O2–N3, C4–H5; formed O1–H5
barrier: 43.2 kcal/mol

reactant: CN(C)/C=N/OC([CH2:1]C(F)F)=[O:2]
product: CN(C)/C=N/O/C(=[CH:1]/C(F)F)[OH:2]
bonds: broken C1–H3; formed O2–H3
barrier: 70.6 kcal/mol

reactant: CN(C)/[CH:4]=N/[O:3][C:2](=O)[CH2:1]C(F)F
product: CN(C)[CH2:4]N=[O:3].O=[C:2]=[CH:1]C(F)F
bonds: broken C1–H5, C2–O3; formed C4–H5
barrier: 90.1 kcal/mol